Easiest reactions found, calculated (electronic energies, gas phase; products apart; from a machine-learned potential, ±0.02 eV)

# C/C=C1/NCO1

| product | barrier (eV) | reaction energy (eV) | kind |
|---|---|---|---|
| C=[NH+]/C([O-])=C/C | 1.45 | +0.05 | ring opening |
| C=O.CC=C=N | 2.08 | +0.60 | retro-[2+2] cycloaddition |

* * *

# NC1(F)CNPN1

| product | barrier (eV) | reaction energy (eV) | kind |
|---|---|---|---|
| F.N=C1CNPN1 | 1.08 | +0.43 | loss of hydrogen fluoride |
| F.NC1=NPNC1 | 1.28 | +0.32 | loss of hydrogen fluoride |
| FC1=NPNC1.N | 2.38 | +0.78 | loss of ammonia |
| N=C(F)CNPN | 2.63 | +0.33 |  |